Isomers by computed energy, kcal/mol (gas phase, no zero-point energy; best shapes found; ±0.6 kcal/mol)

NO[C@@]1(C(=S)Cl)S[C@@H]1Br < NO[C@@]1(C=S)S[C@]1(Cl)Br < NO[C@@]1([C]SCl)S[C@@H]1Br < NOC(/[S+]=C\Br)=C(\[S-])Cl
0.0, 6.4, 22.9, 27.0

---

CC(=N)SOC=O < CC1(OC=O)NS1 < C/C(=[NH+]/[S-])OC=O < CC(=O)[NH+]([S-])C=O
0.0, 7.0, 7.2, 15.2